Isomers by computed energy, kcal/mol (gas phase, no zero-point energy; best shapes found; ±0.6 kcal/mol)

Cc1[nH]cnc1CN < CC1=NCN=C1CN < C=C1NCN=C1CN < C=NC(=C)C(=N)CN < C=C1NCNC12CN2
0.0, 11.9, 21.9, 39.3, 45.4

N#CCCC=C=O < C=c1cnc(=C)o1 < C=C=NC1CC1=O < N#CCOC1=CC1 < C=C=N[C]CC=O
0.0, 5.8, 52.8, 57.4, 68.1

C=C(CC(C)=O)SC < CSC1(C(C)=O)CC1 < CS[C@@]12CO[C@]1(C)C2 < C=C1CC1(CO)SC < CSC1(CO)C=C1C
0.0, 4.6, 34.2, 34.5, 44.6

NC1=N[C@@H](N)[C@@H](O)C1 < N=C1C[C@H](O)[C@H](N)N1 < N=CC(O)CC(=N)N < C/C(N)=N\C(N)C=O < N/C=N/C(N)CC=O < NC1=[NH+][C@@H](N)[C@@H]([O-])C1 < NC1=C[C@H](O)[C@H]([NH3+])[N-]1
0.0, 3.5, 11.3, 13.8, 15.5, 35.0, 46.3

CC(C)OC(C)C(N)=O < CC(C)OCCC(N)=O < CC(C)O[C@@H]1C[C@@]1(N)O
0.0, 3.0, 39.8

C=CC(=C)/C=C(/C)O[SiH3] < C=C1C=C(C)OCC1[SiH3] < C=C1C=C(C)C([SiH3])CO1 < C=C([SiH3])C(=C)CC(C)=O < CC1=C[C@@]2(C)[SiH2][C@H]2CO1
0.0, 6.1, 8.8, 13.7, 19.7